[3,3] sigmatropic shift, calculated barrier and reaction energy (gas phase, electronic energies; ±0.9 kcal/mol)

barrier, reaction energy in kcal/mol
- C=C=C=NC(Br)C(=C)C → C=C(C#N)C/C(C)=C\Br: 19.4, -45.7
- C=CC(S/C=C\CCl)c1ccc(C)cc1 → Cc1ccc(/C=C/CC(C=S)CCl)cc1: 21.5, -5.3
- C=CC(COC)S/C=C/NC(C)=O → COC/C=C/CC(C=S)NC(C)=O: 24.1, -3.0
- C=CC(S/C=C/O)c1ccc(N)cc1 → Nc1ccc(/C=C/CC(O)C=S)cc1: 27.8, -5.8
- C=CSC(C=C)c1ccc(C#N)cc1 → N#Cc1ccc(/C=C\CCC=S)cc1: 30.5, -4.5
- C=CCC(C=C)S/C=C/[SiH3] → C=CCC/C=C/S/C=C/[SiH3]: 37.3, -0.4